Easiest reactions found, calculated (gas phase, electronic energies; products apart; closed-shell steps only; machine-learned potential, ±3 kJ/mol)

# CC[C@@](C)(Cl)[C@@](C)(N)C=N
1. C=C(CC)C(C)(N)C=N.Cl; barrier 218 kJ/mol, ΔE 89 kJ/mol
2. C/C=C(\C)C(C)(N)C=N.Cl; barrier 240 kJ/mol, ΔE 84 kJ/mol
3. CC[C@@](C)(Cl)[C@@]1(C)N[C@@H]1N; barrier 299 kJ/mol, ΔE 54 kJ/mol

* * *

# CC#CC(C)CCOC
1. C=COC.CC=C=CC; barrier 251 kJ/mol, ΔE 96 kJ/mol
2. C=CC(C)C#CC.CO; barrier 309 kJ/mol, ΔE 76 kJ/mol
3. C/C=C1/CC1CCOC; barrier 449 kJ/mol, ΔE 35 kJ/mol
4. CC#CCCCCOC; barrier 538 kJ/mol, ΔE 7 kJ/mol
5. CC#CCC(C)COC; barrier 559 kJ/mol, ΔE 0 kJ/mol

* * *

# CC(O)(CCl)CNN
1. C/C(=C\Cl)CNN.O; barrier 312 kJ/mol, ΔE 65 kJ/mol
2. CC(=O)CNN.CCl; barrier 381 kJ/mol, ΔE 45 kJ/mol
3. C.NNCC(=O)CCl; barrier 397 kJ/mol, ΔE 56 kJ/mol

* * *

# C[C@@]1(O)C=CCO[C@H]1N
1. CC(O)(C=N)/C=C\CO; barrier 259 kJ/mol, ΔE 62 kJ/mol
2. C.NC1OC=CC=C1O; barrier 314 kJ/mol, ΔE 57 kJ/mol
3. C[C@@]12O[C@@H]1CCO[C@H]2N; barrier 317 kJ/mol, ΔE 50 kJ/mol
4. C[C@@]1(O)C[C@@H]2CO[C@H]1N2; barrier 337 kJ/mol, ΔE -17 kJ/mol
5. C.NC1OCC=CC1=O; barrier 382 kJ/mol, ΔE 48 kJ/mol
6. CC(=O)/C=C\COCN; barrier 396 kJ/mol, ΔE 47 kJ/mol